Retro-[4+2] cycloaddition, calculated (gas phase, no zero-point energy; products apart; closed-shell steps only)

(barrier, reaction energy; kcal/mol)
C[C@H]1S[C@@](C)(O)ON=C1CF → C/C=C(\CF)N=O.CC(O)=S: 41.2 ± 0.8, 32.0 ± 0.8
CC1=CC(Cl)CCC1 → C=C.C=C(C)/C=C/Cl: 70.6 ± 0.6, 47.6 ± 0.6
OC12CCN1CC=NO2 → C=CN=O.OC1=NCC1: 48.2 ± 0.7, 37.5 ± 0.6
FCC1=C=C(Cl)OCC1 → C=C.O=C(Cl)C#CCF: 31.4 ± 0.6, 2.0 ± 0.6
CN1CCCC=C1Cl → C=C.C=C/C(Cl)=N/C: 55.5 ± 0.6, 31.4 ± 0.6
CC1=CCCN(C(C)F)O1 → C=CC(C)=O.C=NC(C)F: 28.0 ± 2.1, -7.3 ± 0.7
COC1(O)CCN=C(Br)O1 → C=C(O)OC.C=NC(=O)Br: 38.7 ± 0.7, 32.4 ± 0.7
FCC1=C=C(Cl)OCC1 → C=C(C#CCl)CF.C=O: 43.3 ± 0.7, 14.4 ± 0.6
CC1=NCCCC1N → C=C.C=N/C(C)=C/N: 61.5 ± 0.6, 45.8 ± 0.6
CC1(C)CN[C@H]2N=C1O[C@H]2Cl → C=N.CC(C)=C1N=CC(Cl)O1: 17.4 ± 0.8, -3.9 ± 0.8
O=C1CNCC=N1 → C=CN=C=O.C=N: 53.9 ± 0.6, 20.0 ± 0.5
CC1=COCC(N)(F)C1 → C=C(C)C=O.C=C(N)F: 64.7 ± 0.6, 28.7 ± 0.6